Computed reactions and barriers (electronic energies, gas phase; reactants and products apart; closed-shell steps only; machine-learned potential)

CC(=O)OC[C:1](OC(C)=O)=[O:2].CC(C=[CH2:4])=[CH2:3] → CC(=O)OC[C:1]1(OC(C)=O)[O:2][CH2:4]C=C(C)[CH2:3]1 ([4+2] cycloaddition): formed C1-C3, O2-C4; energy change -82 ± 3 kJ/mol, Ea = 124 ± 3 kJ/mol

* * *

N/[CH:1]=C1/SC[CH2:4][O:3][NH:2]1 → N[CH2:1]C(SC[CH:4]=[O:3])=[NH:2] (rearrangement): broken N2-O3, C4-H5; formed C1-H5; energy change -169 ± 2 kJ/mol, Ea = 81 ± 2 kJ/mol

C(=C1\SCC[O:3][NH:2]1)/[NH2:1] → C(C(SCC[OH:3])=[NH:2])=[NH:1] (rearrangement): broken N1-H4, N2-O3; formed O3-H4; energy change -145 ± 2 kJ/mol, Ea = 112 ± 2 kJ/mol

N/[CH:1]=C1/SCC[O:3][NH:2]1 → N[CH:1]1C(=[NH:2])SCC[O:3]1 ([1,3] shift of a group): broken N2-O3; formed C1-O3; energy change -179 ± 2 kJ/mol, Ea = 143 ± 9 kJ/mol

N/C=C1\N[O:1][CH2:2][CH2:3]S1 → N/C=C(\N[OH:1])S[CH:3]=[CH2:2] (rearrangement): broken O1-C2, C3-H4; formed O1-H4; energy change 33 ± 2 kJ/mol, Ea = 318 ± 2 kJ/mol

* * *

C[C:1](OC(=O)C[C:3]#[C:4]C)=[O:2].[ClH:5] → C[C:1]1([Cl:5])OC(=O)C/[C:3](=[CH:4]\C)[O:2]1 (two become one): broken Cl5-H6; formed C1-Cl5, O2-C3, C4-H6; energy change -101 ± 3 kJ/mol, Ea = 156 ± 3 kJ/mol

CC(=O)OC(=O)C[C:1]#[C:2]C.[ClH:3] → CC(=O)OC(=O)C/[CH:1]=[C:2](\C)[Cl:3] (addition): broken Cl3-H4; formed C1-H4, C2-Cl3; energy change -117 ± 3 kJ/mol, Ea = 177 ± 3 kJ/mol

CC(=O)OC(=O)C[C:1]#[C:2]C.[ClH:3] → CC(=O)OC(=O)C/[C:1](=[CH:2]\C)[Cl:3] (addition): broken Cl3-H4; formed C1-Cl3, C2-H4; energy change -113 ± 3 kJ/mol, Ea = 180 ± 3 kJ/mol

* * *

C[C@H]1CCC([CH3:1])=C([CH2:2][OH:3])[C@H]1C → C[C@H]1CCC(=[CH2:1])C(=[CH2:2])[C@H]1C.[OH2:3] (loss of water): broken C1-H4, C2-O3; formed O3-H4; energy change 45 ± 2 kJ/mol, Ea = 281 ± 2 kJ/mol